Lowest calculated barriers found (electronic energies, gas phase; products apart; closed-shell steps only; from a machine-learned potential)

From CC(=O)CCCC(C)(C)C
→ C.CC(C)(C)CCC=C=O: barrier 372 ± 2 kJ/mol, reaction energy 113 ± 2 kJ/mol  (loss of methane)


From CC[SiH3]
→ C=C.[SiH4]: barrier 350 ± 1 kJ/mol, reaction energy 136 ± 1 kJ/mol  (loss of ethylene)
→ C1C[SiH2]1.[H][H]: barrier 400 ± 1 kJ/mol, reaction energy 189 ± 1 kJ/mol  (loss of hydrogen)
→ CC=[SiH2].[H][H]: barrier 400 ± 1 kJ/mol, reaction energy 230 ± 1 kJ/mol  (loss of hydrogen)
→ C[SiH2]C: barrier 462 ± 8 kJ/mol, reaction energy -54 ± 1 kJ/mol


From CCCN[N+](=O)[O-]
→ CCC/N=[N+](\[O-])O: barrier 158 ± 2 kJ/mol, reaction energy 29 ± 2 kJ/mol  ([1,3] hydrogen shift)
→ CCC=N.O=NO: barrier 219 ± 2 kJ/mol, reaction energy 6 ± 2 kJ/mol
→ C=CC.N=[N+]([O-])O: barrier 261 ± 2 kJ/mol, reaction energy 124 ± 2 kJ/mol  (loss of propene)
→ CC1CNN(O)O1: barrier 273 ± 9 kJ/mol, reaction energy 38 ± 2 kJ/mol
→ CCCO[N+](=N)[O-]: barrier 296 ± 2 kJ/mol, reaction energy 56 ± 2 kJ/mol  ([1,3] shift of a group)
→ ON1NCCCO1: barrier 307 ± 9 kJ/mol, reaction energy 60 ± 2 kJ/mol


From Nc1ccc(CCS)cc1
→ C=C1C=CC(N)=CC1.C=S: barrier 259 ± 3 kJ/mol, reaction energy 248 ± 3 kJ/mol
→ NC1=CCC2(C=C1)CCS2: barrier 271 ± 9 kJ/mol, reaction energy 129 ± 3 kJ/mol
→ NC1=CC=C2CCSC2C1: barrier 283 ± 3 kJ/mol, reaction energy 59 ± 3 kJ/mol
→ C=S.Cc1ccc(N)cc1: barrier 338 ± 3 kJ/mol, reaction energy 116 ± 3 kJ/mol
→ N=C1C=CC(CCS)=CC1: barrier 342 ± 3 kJ/mol, reaction energy 117 ± 3 kJ/mol  (hydrogen shift)


From C#CCCc1ccc(C)cc1
→ CC1=C[C@@H]2C=C=CC[C@H]2C=C1: barrier 349 ± 2 kJ/mol, reaction energy 179 ± 2 kJ/mol
→ CC1=CC=C2CC=C=CC2C1: barrier 413 ± 2 kJ/mol, reaction energy 159 ± 2 kJ/mol


From C#CCCC1CCC1
→ C=C1CCC1.C=C=C: barrier 253 ± 2 kJ/mol, reaction energy 105 ± 1 kJ/mol
→ C#CCCC=C.C=C: barrier 284 ± 8 kJ/mol, reaction energy 96 ± 1 kJ/mol  (retro-[2+2] cycloaddition)
→ C=C1CC1C1CCC1: barrier 431 ± 1 kJ/mol, reaction energy 20 ± 1 kJ/mol